Lowest calculated barriers found (gas phase, electronic energies; reactants and products apart; from a machine-learned potential)

# NCC=S.N[C@@H]1C[C@H]1S

| product | barrier (kcal/mol) | reaction energy (kcal/mol) |
|---|---|---|
| NC[CH-][SH+]SC1CC1N | 35.0 ± 0.7 | 22.5 ± 0.6 |


# C=CC1(O)C(=C=O)N1CO

| product | barrier (kcal/mol) | reaction energy (kcal/mol) |
|---|---|---|
| O=C1CC=C(O)/C1=N\CO | 42.7 ± 0.7 | -53.4 ± 0.7 |
| C/C=C(\O)C(=C=O)/N=C/O | 47.9 ± 0.7 | -39.1 ± 0.7 |


# CN1[PH]2=CC12CN.CNCSN=O

| product | barrier (kcal/mol) | reaction energy (kcal/mol) |
|---|---|---|
| CN1C2(CN)C=P12N=O.CNCS | 32.7 ± 0.9 | 0.5 ± 2.2 |
| CNCSN(O)NCC12C=[PH]1N2C | 45.7 ± 0.9 | 10.2 ± 0.9 |


# ClC1=CCSS1.NCC(S)CN

| product | barrier (kcal/mol) | reaction energy (kcal/mol) |
|---|---|---|
| NCC(CN)S[C@@H]1CSS[C@H]1Cl | 52.4 ± 2.2 | -23.0 ± 0.8 |


# CC(=O)C[C+](C)CC(C)(C)C

| product | barrier (kcal/mol) | reaction energy (kcal/mol) |
|---|---|---|
| CC1=[O+]CC(C)(C(C)(C)C)C1 | 18.5 ± 0.4 | -20.7 ± 0.4 |


# O=C1CNNC(O)O1

| product | barrier (kcal/mol) | reaction energy (kcal/mol) |
|---|---|---|
| O=CNNCC(=O)O | 25.6 ± 0.6 | -12.3 ± 0.6 |
| NNCC(=O)OC=O | 41.8 ± 0.6 | 6.6 ± 0.6 |
| O.O=C1CNN=CO1 | 58.3 ± 0.6 | 5.9 ± 0.6 |


# CS/C(N)=C\S

| product | barrier (kcal/mol) | reaction energy (kcal/mol) |
|---|---|---|
| CS.[NH2+]=C=C[S-] | 50.2 ± 0.5 | 49.5 ± 0.4 |
| C.NC(=S)C=S | 56.9 ± 0.4 | -0.4 ± 0.4 |
| C[SH+]/C([NH-])=C\S | 57.4 ± 0.4 | 50.8 ± 0.4 |
| CS/C=C(/N)S | 57.9 ± 2.0 | -1.8 ± 0.4 |
| CSC(N)C=S | 61.4 ± 0.4 | 2.9 ± 0.4 |
| CC(N)(S)C=S | 63.3 ± 2.0 | -0.3 ± 0.4 |


# C=C(/C=N\S)CBr

| product | barrier (kcal/mol) | reaction energy (kcal/mol) |
|---|---|---|
| C=C(/C=[NH+]\[S-])CBr | 47.4 ± 0.5 | 1.2 ± 0.5 |